Isomers by computed energy, kcal/mol (electronic energies, gas phase; best shapes found; machine-learned potential, ±0.4 kcal/mol)

C[C@H]1N[C@@H]1C=N  0.0
CC1CN1C=N  1.3
C[C@@H]1[C@@H]2[C@@H](N)N21  20.2